Isomers by computed energy, kcal/mol (electronic energies, gas phase; best shapes found; ±0.6 kcal/mol)

CC(=N)C(=N)CCl < CC(=N)C1(Cl)CN1 < C=C(N)C1(Cl)CN1 < C=[NH+][C-](Cl)C(C)=N
0.0, 20.2, 24.4, 33.0

---

CC(=O)C1CCC=P1 < C=CP1CC=C(C)O1 < CC(=O)C1CC=PC1 < C=CP1CC1C(C)=O < C=C(/P=C\C)C(C)=O < CC1=CCP=CCO1 < C=CC1(C)OCC=P1 < C=CP1CC1C(=C)O < C=CP1C/C1=C(\C)O < C=C=PC/C=C(\C)O
0.0, 1.2, 1.4, 15.1, 21.3, 25.1, 25.9, 30.0, 34.3, 40.3

---

CCC1C=CSC1 < C=CC1CCSC1 < C[C@H]1[C@@H]2CSC[C@H]12
0.0, 2.7, 5.8

---

C[C@H]1OC2=C(F)OCCS[Si@@H]21 < C=CO/C(F)=C(/O)[SiH](S)C=C < C=CO/C(F)=C(/OCC)[SiH]=S < C=CO/C(F)=C1/O[C@H](C)[Si@H]1S < C[C@H]1OC2=C(F)O[C@@H](C)[Si@]21S < C=CO/C(F)=C/OC(C)[SiH]=S
0.0, 0.8, 9.6, 10.9, 12.9, 16.7